Calculated reaction energies (gas phase, electronic energies; reactants and products apart; closed-shell steps only)

# C=CC(F)F.CPC(C)O
  C[C@H](C(F)F)P(C)[C@@H](C)O   ΔE = -30.1 ± 0.7 kcal/mol
  CPC(C)OCCC(F)F   ΔE = -18.0 ± 0.7 kcal/mol
  CP[C@@H](C)O[C@H](C)C(F)F   ΔE = -18.6 ± 0.7 kcal/mol
  CP[C@@H](C)O[C@@H](C)C(F)F   ΔE = -18.8 ± 0.7 kcal/mol

# CCC#CC(N)(N)CC
  C#CCC.CCC(=N)N   ΔE = 10.3 ± 0.7 kcal/mol
  CCC#CC(=N)CC.N   ΔE = 9.1 ± 0.6 kcal/mol
  CC=C=[C-]C(N)([NH3+])CC   ΔE = 53.2 ± 0.6 kcal/mol
  CC=C=C=C(N)CC.N   ΔE = 19.9 ± 0.6 kcal/mol
  C/C=C(\N)C#CCC.N   ΔE = 11.8 ± 0.6 kcal/mol
  CC/C=C1/NC1(N)CC   ΔE = 5.9 ± 0.6 kcal/mol

# C#CO[C@@H]1C[C@H]1CO
  C=C=O.OCC1=CC1   ΔE = 5.6 ± 0.3 kcal/mol
  C=C=O.OCC1C=C1   ΔE = 7.0 ± 0.3 kcal/mol
  [C]1COC[C@@H]2C[C@H]2O1   ΔE = 30.5 ± 0.3 kcal/mol